Easiest reactions found, calculated (gas phase, no zero-point energy; reactants and products apart; closed-shell steps only)

Reactions of C[C@@H](SN)[C@H](N)F
1. CC(C=N)SN.F; ΔE = +18.0 ± 0.5 kcal/mol, barrier 46.1 ± 0.5 kcal/mol  (loss of hydrogen fluoride)


Reactions of C=C(ONCC)C(F)Cl
1. CC(=O)C(F)Cl.CC=N; ΔE = -33.4 ± 0.6 kcal/mol, barrier 27.6 ± 0.7 kcal/mol
2. C=C(O)C(F)Cl.CC=N; ΔE = -23.1 ± 0.6 kcal/mol, barrier 54.6 ± 0.7 kcal/mol
3. C=C(OCNC)C(F)Cl; ΔE = -25.8 ± 0.6 kcal/mol, barrier 73.0 ± 0.6 kcal/mol


Reactions of C/C=C(\C)C(=O)/C(C)=C/CC
1. C=C/C(C)=C(O)/C(C)=C/CC; ΔE = +12.0 ± 0.5 kcal/mol, barrier 69.3 ± 0.5 kcal/mol  ([1,5] hydrogen shift)


Reactions of CONC1=C(N)CCBP1
1. CO.N=C1CCBPC1=N; ΔE = -20.9 ± 0.7 kcal/mol, barrier 17.2 ± 0.7 kcal/mol  (loss of methanol)
2. C=O.N=C1PBCCC1N; ΔE = -20.7 ± 0.7 kcal/mol, barrier 19.7 ± 0.8 kcal/mol  (loss of formaldehyde)


Reactions of C=CC(=C)C.FCCBr
1. CC(C)=CCC(Br)CF; ΔE = -23.9 ± 0.6 kcal/mol, barrier 54.6 ± 2.1 kcal/mol  (addition)
2. C/C=C(/C)CC(Br)CF; ΔE = -21.9 ± 0.6 kcal/mol, barrier 56.7 ± 2.1 kcal/mol  (addition)
3. C=CC(C)(C)C(Br)CF; ΔE = -19.4 ± 0.6 kcal/mol, barrier 57.2 ± 2.1 kcal/mol  (addition)


Reactions of C#[N+][O-].[SiH3]CBr
1. [CH]N(CBr)O[SiH3]; ΔE = -8.7 ± 0.4 kcal/mol, barrier 56.0 ± 0.7 kcal/mol
2. O=NC(Br)C[SiH3]; ΔE = -18.2 ± 0.4 kcal/mol, barrier 58.6 ± 2.0 kcal/mol
3. [C-]#[N+]O.[SiH3]CBr; ΔE = +14.7 ± 0.4 kcal/mol, barrier 68.7 ± 0.6 kcal/mol  (hydrogen shift, carried by another molecule)


Reactions of CC1(Cl)NCCNO1
1. CC1=NCCNO1.Cl; ΔE = +6.4 ± 0.6 kcal/mol, barrier 9.3 ± 0.6 kcal/mol  (loss of hydrogen chloride)


Reactions of C=CC(=C)OC.CC(=O)CCBr
1. C=C(OC)C(C)O/C(C)=C\CBr; ΔE = -4.7 ± 0.8 kcal/mol, barrier 38.3 ± 0.8 kcal/mol  (addition)
2. Br.C=C(OC)[C@@H]1C[C@H]1CC(C)=O; ΔE = +4.3 ± 0.8 kcal/mol, barrier 41.3 ± 0.9 kcal/mol
3. C=CC(CO/C(C)=C\CBr)OC; ΔE = +6.5 ± 0.8 kcal/mol, barrier 57.0 ± 0.9 kcal/mol  (addition)
4. C=C(OC)C(C)CC(=O)CCBr; ΔE = -22.4 ± 0.8 kcal/mol, barrier 80.9 ± 0.9 kcal/mol  (addition)